Loss of acetaldehyde: 6 computed examples (electronic energies, gas phase; products apart; closed-shell steps only; ±0.7 kcal/mol)

(barrier, reaction energy; kcal/mol)
CO/N=C(/[C@@H](C)O)[C@@H](C)Br>>CC=O.CO/N=C\C(C)Br  91  +16
C=C(C)[C@@](C)(CS)[C@@H](C)O>>CC(C)=C(C)CS.CC=O  45  +12
C[C@@H](O)[C@H]1CC1=C=N>>CC=O.N=CC1=CC1  59  +24
C=C(S)C(O)(Cl)C(C)=O>>C=C1SC1(O)Cl.CC=O  73  +41
C=COC(C)(C)CNO>>C=C(C)CNO.CC=O  45  +7
CC(ON)OCS>>CC=O.NOCS  72  +12